Computed reactions and their energies (gas phase, electronic energies; relative to the pair in contact; products in contact; machine-learned potential)

reaction, reaction energy (kcal/mol)
C=[NH2+].O=C=NCC(=O)O>>O=C1CN(C(=O)O)C[NH2+]1  -14.1 ± 0.6
C=[NH2+].O=C=NCC(=O)O>>C=N.C=NC#[O+].O=CO  +51.4 ± 0.7
C=C(C)CN=C=O.C[O-]>>C=C(C)COC.N#C[O-]  -28.4 ± 0.6
C=C(C)CN=C=O.C[O-]>>C=[C-]CN=C=O.COC  +32.9 ± 0.7
CN=C=O.[Cl-]>>CCl.N#C[O-]  +10.8 ± 0.4
N#CCCN=C=O.[N-]=[N+]=[N-]>>N#CCC/N=C(/[O-])N=[N+]=[N-]  -1.0 ± 0.7
N#CCCN=C=O.[N-]=[N+]=[N-]>>N#CCCN=[N+]=[N-].N#C[O-]  -2.1 ± 0.7
N#CCCN=C=O.[N-]=[N+]=[N-]>>O=C=NCCc1nn[n-]n1  -19.2 ± 0.8
C=[O+]C.O=C=NCCO>>C=O.C[O+]=C=NCCO  +4.9 ± 0.6
O=C=NCC=O.[Br-]>>N#C[O-].O=CCBr  +22.0 ± 0.6
O=C=NCC=O.[Br-]>>O=C(Br)C/N=C/[O-]  +29.9 ± 0.6
O=C=NCC=O.[Br-]>>C=COBr.N#C[O-]  +73.2 ± 0.6
O=C=NCC=O.[Br-]>>C=C=O.N=C=O.[Br-]  +5.8 ± 0.5